Calculated reactions, lowest barriers found (electronic energies, gas phase; products apart; closed-shell steps only; ±0.6 kcal/mol)

CCC(C=O)C(C)(C)P
- CC(C)=P.CC/C=C\O: activation energy 48.7 kcal/mol, ΔE = 26.5 kcal/mol
- CCC(C=O)=C(C)C.P: activation energy 68.3 kcal/mol, ΔE = 16.9 kcal/mol
- CC[C@H]1[C@@H](O)PC1(C)C: activation energy 68.5 kcal/mol, ΔE = 2.1 kcal/mol
- CC/C(=C/O)C(C)(C)P: activation energy 73.7 kcal/mol, ΔE = 9.6 kcal/mol  ([1,3] hydrogen shift)

---

CCCC(=O)C(N)(S)Br
- CCCC(O)(Br)C(N)=S: activation energy 10.4 kcal/mol, ΔE = -12.3 kcal/mol
- Br.CCCC(=O)C(N)=S: activation energy 15.9 kcal/mol, ΔE = -2.1 kcal/mol  (loss of hydrogen bromide)
- CCCC(=O)C([NH3+])([S-])Br: activation energy 27.5 kcal/mol, ΔE = 9.2 kcal/mol  ([1,3] hydrogen shift)
- CCCC(=O)C(=N)Br.S: activation energy 47.2 kcal/mol, ΔE = 14.2 kcal/mol  (loss of hydrogen sulfide)
- C=C.C=C(O)C(N)(S)Br: activation energy 62.1 kcal/mol, ΔE = 36.7 kcal/mol  (loss of ethylene)

---

CPC(CO)CS
- C=C(CS)PC.O: activation energy 64.7 kcal/mol, ΔE = 9.7 kcal/mol  (loss of water)
- C=S.CPCCO: activation energy 78.4 kcal/mol, ΔE = 26.2 kcal/mol
- C/P=C\CS.CO: activation energy 79.8 kcal/mol, ΔE = 25.1 kcal/mol  (loss of methanol)
- CPCC(O)CS: activation energy 82.3 kcal/mol, ΔE = -5.1 kcal/mol
- C=O.CPCCS: activation energy 93.9 kcal/mol, ΔE = 18.6 kcal/mol  (loss of formaldehyde)
- CPOCCCS: activation energy 100.8 kcal/mol, ΔE = -8.0 kcal/mol